Computed reactions, easiest found (electronic energies, gas phase; products apart)

CC#CC(C)(Cl)C=O

| product | barrier (kcal/mol) | reaction energy (kcal/mol) | kind |
|---|---|---|---|
| C=C(C#CC)C=O.Cl | 52.1 ± 0.6 | +13.1 ± 0.6 | loss of hydrogen chloride |
| CC(Cl)=C=C(C)C=O | 52.7 ± 0.6 | -4.8 ± 0.6 | [1,3] shift of a group |
| C=C=C=C(C)C=O.Cl | 54.4 ± 0.6 | +20.4 ± 0.6 | loss of hydrogen chloride |
| CC1=C=C(C)C(Cl)O1 | 55.2 ± 0.6 | +30.8 ± 0.6 |  |
| C=C=C1[C@H](O)[C@@]1(C)Cl | 57.1 ± 0.6 | +28.6 ± 0.6 |  |

* * *

BCC(=O)CC=C

| product | barrier (kcal/mol) | reaction energy (kcal/mol) | kind |
|---|---|---|---|
| B/C=C(\O)CC=C | 50.9 ± 0.5 | +5.3 ± 0.5 | [1,3] hydrogen shift |
| BC=C=O.C=CC | 56.0 ± 0.5 | +14.1 ± 0.5 | loss of propene |
| B/C=C1/CCCO1 | 69.1 ± 2.1 | -1.9 ± 0.5 |  |